Computed reactions and their energies (gas phase, electronic energies; reactants and products apart; closed-shell steps only; ±0.6 kcal/mol)

Reactant: Br.CC(=C=O)C1CC1
Product: CC(C(=O)Br)C1CC1
Reaction energy: -30.8 kcal/mol

Reactant: Br.CC(=C=O)C1CC1
Product: C/C(=C(/O)Br)C1CC1
Reaction energy: -11.8 kcal/mol

Reactant: Br.CC(=C=O)C1CC1
Product: CC(Br)C1CC1.[C-]#[O+]
Reaction energy: -22.1 kcal/mol

Reactant: Br.CC(=C=O)C1CC1
Product: C/C(=C(\O)Br)C1CC1
Reaction energy: -11.3 kcal/mol

Reactant: CC(=C=O)S(C)=O.NN
Product: CC([C][O-])=S(C)(O)=[NH+]N
Reaction energy: +32.3 kcal/mol

Reactant: CO[C@]1(O)CC[C@@](C)(N)C1
Product: CC1(N)CCC(=O)C1.CO
Reaction energy: +11.2 kcal/mol

Reactant: CO[C@]1(O)CC[C@@](C)(N)C1
Product: COC1=CC(C)(N)CC1.O
Reaction energy: +16.4 kcal/mol

Reactant: CO[C@]1(O)CC[C@@](C)(N)C1
Product: COC1(O)CC=C(C)C1.N
Reaction energy: +15.1 kcal/mol

Reactant: CO[C@]1(O)CC[C@@](C)(N)C1
Product: C=C1CCC(O)(OC)C1.N
Reaction energy: +18.4 kcal/mol